Lowest calculated barriers found (gas phase, no zero-point energy; reactants and products apart; closed-shell steps only; from a machine-learned potential)

reaction, barrier, reaction energy (kcal/mol)
C=C(C)C(C)(OC)PO>>C=O.CC(C)=C(C)PO  49.2 ± 0.6  9.9 ± 0.6
C=C(C)C(C)(OC)PO>>CO[C@]1(C)[C@H](C)CP1O  52.8 ± 0.6  -8.6 ± 0.6
C=C(C)C(C)(OC)PO>>C=C(C)/C(C)=P\O.CO  57.6 ± 0.6  11.9 ± 0.6
C=C(C)C(C)(OC)PO>>COC1(C)P(O)C1(C)C  70.3 ± 0.6  -3.2 ± 0.6
C=C(Br)CC(Cl)(C=S)SC>>C=C(Br)CS/C=C(/Cl)SC  34.9 ± 0.7  -0.6 ± 0.7
C=C(Br)CC(Cl)(C=S)SC>>C=C(Br)C/C(Cl)=C\S.C=S  35.6 ± 0.7  23.8 ± 0.7
C=C(Br)CC(Cl)(C=S)SC>>C=C(Br)C/C(Cl)=C/S.C=S  37.1 ± 0.7  22.1 ± 0.7
C=C(Br)CC(Cl)(C=S)SC>>C=C(Br)CC(=C=S)SC.Cl  43.0 ± 0.7  13.2 ± 0.7
C=C[C@H](CN=C)C(=O)[C@H](N)O>>C=CC(CN=C)C(=O)C=O.N  49.4 ± 0.8  16.7 ± 0.8
C=C(C)C(C)(CC)C(C)=S>>C=C1SC(C)(C)C1(C)CC  57.7 ± 0.8  -5.0 ± 0.7
C=C(C)C(C)(CC)C(C)=S>>C=C.CC(=S)C(C)=C(C)C  58.3 ± 0.7  22.9 ± 0.7
C=C(C)C(C)(CC)C(C)=S>>C=C=C.CC/C(C)=C(/C)S  61.7 ± 0.7  36.8 ± 0.7
C=C(C)C(C)(CC)C(C)=S>>CC[C@]1(C)C(=S)CC[C@H]1C  69.8 ± 2.1  -20.2 ± 0.7
C=C(O)P(C)N.COc1onnc1N>>CO[C@]12C[C@](O)(P(C)N)N(N=C1N)O2  23.7 ± 1.0  -9.1 ± 1.0
C=C(O)P(C)N.COc1onnc1N>>CCC(=O)P(C)N.Nc1n[nH]oc1=O  35.8 ± 1.0  -28.0 ± 1.0
CC1(C2CC2)NO1>>CNC(=O)C1CC1  39.8 ± 2.1  -60.3 ± 0.5
CC1(C2CC2)NO1>>C=C(NO)C1CC1  61.5 ± 0.5  -0.9 ± 0.5
C=C(C)SC1NO1>>C=C(C)SNC=O  30.4 ± 2.1  -58.7 ± 0.5
C=C(C)SC1NO1>>CC(=S)CNC=O  30.5 ± 0.5  -69.8 ± 0.5
C=C(C)SC1NO1>>CC(=S)COC=N  30.8 ± 0.5  -51.1 ± 0.5
C=C(C)SC1NO1>>C=C(C)S/C=[NH+]/[O-]  35.5 ± 0.5  -9.0 ± 0.5
C[N+]1=C=[N+](C)C(N([O-])[O-])=C1>>Cn1[c-][n+](C)[c-]c1[N+](=O)O  52.6 ± 0.7  48.0 ± 0.7
C[N+]1=C=[N+](C)C(N([O-])[O-])=C1>>CN1[C]N(C)C2O[N+]([O-])=C21  56.7 ± 0.7  50.8 ± 0.7
C[N+]1=C=[N+](C)C(N([O-])[O-])=C1>>Cn1[c-][n+](C)cc1ON=O  68.4 ± 2.1  0.2 ± 0.7
C[N+]1=C=[N+](C)C(N([O-])[O-])=C1>>CON([O-])C1=C[N+](C)=C=N1  87.5 ± 0.7  46.0 ± 0.7